Computed reactions and barriers (electronic energies, gas phase; reactants and products apart; machine-learned potential)

C[SiH2][N:2](C#[CH:1])[CH2:3][CH3:4]>>C[SiH2][N:2]=C=[CH2:1].[CH2:3]=[CH2:4]
broken N2-C3, C4-H5; formed C1-H5
activation energy 47.6 ± 0.5 kcal/mol   energy change 4.7 ± 0.5 kcal/mol

C#C[N:1]([SiH2]C)[CH2:2][CH3:3]>>C#C[NH:1][SiH2]C.[CH2:2]=[CH2:3]
broken N1-C2, C3-H4; formed N1-H4
activation energy 76.7 ± 0.5 kcal/mol   energy change 20.8 ± 0.5 kcal/mol

C[CH2:4][N:3]([C:2]#[CH:1])[SiH2:5]C>>C/[CH:4]=[N:3]/[CH:2]=[CH:1]\[SiH2:5]C
broken N3-Si5, C4-H6; formed C1-Si5, C2-H6
activation energy 77.6 ± 2.1 kcal/mol   energy change -12.0 ± 0.5 kcal/mol

C#C[N:1]([CH2:2]C)[SiH2:3]C>>C#C/[N:1]=[CH:2]\C.C[SiH3:3]
broken N1-Si3, C2-H4; formed Si3-H4
activation energy 78.6 ± 0.5 kcal/mol   energy change 38.8 ± 0.5 kcal/mol


C=C/[CH:1]=C(/C)[SH:2].PC1[CH:3]=[N:4]1>>C=C[C@@H:1](C(C)=[S:2])[C@H:3]1[C@H](P)[NH:4]1
broken S2-H5; formed C1-C3, H5-N4
activation energy 16.7 ± 0.7 kcal/mol   energy change -31.8 ± 0.7 kcal/mol

C=C/[CH:1]=C(/C)[SH:2].PC1[CH:3]=[N:4]1>>C=C[C@H:1](C(C)=[S:2])[C@@H:3]1[C@H](P)[NH:4]1
broken S2-H5; formed C1-C3, H5-N4
activation energy 17.9 ± 0.7 kcal/mol   energy change -31.2 ± 0.7 kcal/mol

C/[C:2](S)=C/C=[CH2:1].PC1[CH:3]=[N:4]1>>C[C@:2]1(S)C=C[CH2:1][N:4]2[C@@H](P)[C@@H:3]12
formed C1-N4, C2-C3
activation energy 31.2 ± 0.7 kcal/mol   energy change -41.0 ± 0.7 kcal/mol

C/[C:2](S)=C/C=[CH2:1].C1=NC1[PH2:3]>>C[C@H:2](S)/C=C\[CH2:1][PH:3][C@H]1C=N1
broken P3-H4; formed C1-P3, C2-H4
activation energy 36.8 ± 2.1 kcal/mol   energy change -22.1 ± 0.7 kcal/mol

C/C(S)=C/[CH:2]=[CH2:1].P[CH:3]1C=[N:4]1>>C/C(S)=C/[CH:2]([CH3:1])[N:4]1C=[C:3]1P
broken C3-H5; formed C1-H5, C2-N4
activation energy 40.1 ± 0.7 kcal/mol   energy change 7.4 ± 0.7 kcal/mol